Computed reactions, easiest found (electronic energies, gas phase; products apart; closed-shell steps only; ±2 kJ/mol)

**C/N=C/CNOC**
* C/N=C/C=N.CO, activation energy 233 kJ/mol, energy change -96 kJ/mol  (loss of methanol)
* CN/C=C/NOC, activation energy 274 kJ/mol, energy change 18 kJ/mol  ([1,3] hydrogen shift)